Calculated relative energies of isomers, kcal/mol (gas phase, electronic energies; best shapes found; ±0.6 kcal/mol)

| isomer | energy |
|---|---|
| CSC/C(C(=O)Cl)=C(/O)P | 0.0 |
| CSC/C(C(=O)Cl)=C(\O)P | 4.1 |
| CSCC1=C(Cl)OC1(O)P | 37.2 |

---

| isomer | energy |
|---|---|
| C[C@H]1N[C@@]12C=CC=CC2 | 0.0 |
| CC(N)C1=C=CC=CC1 | 31.9 |
| C[C@H](N)[C@@]12C=C1C=CC2 | 46.8 |
| C[C@H](N)[C@@H]1C=CC#CC1 | 48.8 |

---

| isomer | energy |
|---|---|
| C[C@H]1CSSN[C@@]1(C)Cl | 0.0 |
| CC1(Cl)NSSC1(C)C | 5.2 |
| C=C(C)C(C)(Cl)NSS | 17.2 |

---

| isomer | energy |
|---|---|
| SCC1=NOCC1Cl | 0.0 |
| S/C=C1/NOCC1Cl | 16.6 |
| Cl[C@H]1CON[C@]12CS2 | 18.4 |
| C/C(Cl)=C(/CS)N=O | 20.6 |
| C=C(Cl)C(CS)N=O | 30.0 |

---

| isomer | energy |
|---|---|
| C[C@H]1CSNC[C@H]1Br | 0.0 |
| C=C(Br)C(C)CSN | 17.4 |
| C[C@]1(Br)C[C@@H]1CSN | 24.7 |

---

| isomer | energy |
|---|---|
| CCS[C@]1(SBr)C[C@H]1C | 0.0 |
| C=CC[C-](SCC)[SH+]Br | 22.2 |
| [CH2-]/C(C)=C(\SBr)[SH+]CC | 30.0 |

---

| isomer | energy |
|---|---|
| CC(=C=O)CCC(=O)C=N | 0.0 |
| CC#COC1NCCC1=O | 25.9 |
| C=NC(OC#CC)C(=C)O | 51.2 |

---

| isomer | energy |
|---|---|
| N/C([O-])=C/c1ccncc1 | 0.0 |
| N=C([O-])Cc1ccncc1 | 4.6 |
| [NH-]/C(O)=C/c1ccncc1 | 13.1 |

---

| isomer | energy |
|---|---|
| CN1[SiH2]CCC1=S | 0.0 |
| CSC1=N[SiH2]CC1 | 7.1 |
| CSC1=CC[SiH2]N1 | 14.0 |
| CSC(=N)CC=[SiH2] | 63.9 |
| C[SH+]C1=CC[SiH2][N-]1 | 69.6 |

---

| isomer | energy |
|---|---|
| CC1=C2[C@H](C)CC[C@@]2(C)CC1 | 0.0 |
| C[C@@H]1C=C[C@]2(C)CC[C@@H](C)[C@@H]12 | 14.5 |
| C=C[C@]1(C)CC[C@@H](C)/C1=C\C | 17.0 |